Computed reactions, easiest found (gas phase, electronic energies; products apart; closed-shell steps only; ±0.8 kcal/mol)

C[C@@]12COCO[C@@H]1[C@H](F)C2

| product | barrier (kcal/mol) | reaction energy (kcal/mol) | kind |
|---|---|---|---|
| C[C@]12C=C[C@H]1OCOC2.F | 70.8 | 18.6 | loss of hydrogen fluoride |
| CC1COCO/C=C(\F)C1 | 110.7 | 16.6 |  |

C[C@@]12CCO[C@@](Cl)(C1)O2

| product | barrier (kcal/mol) | reaction energy (kcal/mol) | kind |
|---|---|---|---|
| C=C(C)CCOC(=O)Cl | 36.3 | -15.6 |  |
| C=C(Cl)OCCC(C)=O | 49.4 | 0.5 |  |
| CC1(CCO)C=C(Cl)O1 | 70.2 | 18.6 |  |

C=NB1P(O)CCC1(C)CF

| product | barrier (kcal/mol) | reaction energy (kcal/mol) | kind |
|---|---|---|---|
| C=NBP(O)CCC(=C)CF | 41.1 | 23.9 |  |
| C=NBP(O)CC/C(C)=C\F | 44.3 | 21.4 |  |
| C=NB1OPCCC1(C)CF | 49.3 | -24.0 |  |
| C=NB1OP1CCC(C)CF | 60.8 | 5.5 |  |
| C=NB1P=CCC1(C)CF.O | 63.7 | 25.0 | loss of water |
| C=NB(P=O)C(C)(CC)CF | 71.0 | 19.2 |  |